Isomers by computed energy, eV (gas phase, no zero-point energy; best shapes found; machine-learned potential)

C/C=C\C1=C(C)CCC1 < C=C1CCC/C1=C/CC < C=C[C@@H]1[C@H]2CCC[C@@]12C < C[C@@H]1C=C2CCC[C@@]21C < C/C=C\[C@@H]1[C@H]2CC[C@@]12C
0.00, 0.20 ± 0.02, 0.45 ± 0.02, 0.95 ± 0.02, 1.42 ± 0.02

---

C/N=C(\C)C(N)C(C)=O < C/N=C(\C)[C@@H]1N[C@]1(C)O < C=[N+]1[C-](C)[C@@H](N)[C@@]1(C)O
0.00, 0.71 ± 0.03, 1.64 ± 0.03

---

FCC1CCC[Se]1 < C[C@@H]1C[Se][C@@H]1CF < C=CC(CF)[Se]C < C[Se][C@@H]1C[C@H]1CF < C[Se][C@@H]1[C@H](C)[C@H]1F
0.00, 0.62 ± 0.02, 0.92 ± 0.02, 1.18 ± 0.02, 1.25 ± 0.02

---

C=C[C@@]1(F)C[C@@H](O)NCNO1 < C=CC(F)(CC=O)ONCN < C=CC(F)(/C=C/O)ONCN
0.00, 0.04 ± 0.03, 0.51 ± 0.03